Computed barriers and reaction energies (electronic energies, gas phase; relative to separate molecules; products apart, ions in contact; closed-shell steps only; from a machine-learned potential)

O[C@@H:1]1C(=[S:4])C[C@@H:3](SP)[CH2:2]1 → O/[CH:1]=C(/C[C:3](SP)=[CH2:2])[SH:4] (rearrangement): broken C1–C2, C3–H5; formed S4–H5; Ea = 63.1 ± 2.1 kcal/mol, reaction energy +14.1 ± 0.6 kcal/mol

PS[C@@H]1CC(=S)[C@@H:2]([OH:1])[CH2:3]1 → PSC1CC(=S)[CH:2]=[CH:3]1.[OH2:1] (loss of water): broken O1–C2, C3–H4; formed O1–H4; Ea = 70.1 ± 0.6 kcal/mol, reaction energy +7.8 ± 0.6 kcal/mol


CO/C([CH:3](C)[CH2:2][CH3:1])=[CH:4]\Cl → CO/C(=[CH:3]\C)[CH2:4]Cl.[CH2:1]=[CH2:2] (loss of ethylene): broken C1–H5, C2–C3; formed C4–H5; Ea = 60.3 ± 0.6 kcal/mol, reaction energy +25.1 ± 0.6 kcal/mol

CO/C([CH:3](C)[CH2:2][CH3:1])=[CH:4]\Cl → CO/C(=[CH:3]/C)[CH2:4]Cl.[CH2:1]=[CH2:2] (loss of ethylene): broken C1–H5, C2–C3; formed C4–H5; Ea = 61.7 ± 0.6 kcal/mol, reaction energy +23.8 ± 0.6 kcal/mol

CCC(C)/[C:1](=C/Cl)[O:2][CH3:3] → CCC(C)/[CH:1]=C/Cl.[O:2]=[CH2:3] (loss of formaldehyde): broken C1–O2, C3–H4; formed C1–H4; Ea = 79.9 ± 2.1 kcal/mol, reaction energy +11.1 ± 0.6 kcal/mol

CC[CH:1](C)/[C:2](=C/Cl)[O:3]C → CC[C:1](C)=[C:2]=CCl.C[OH:3] (loss of methanol): broken C1–H4, C2–O3; formed O3–H4; Ea = 83.1 ± 0.6 kcal/mol, reaction energy +28.0 ± 0.6 kcal/mol


CSC1=C=NC([CH2:2][O:1]C)=C1 → CSC1=CC(=[CH2:2])[N+]#C1.C[O-:1] (dissociation): broken O1–C2; Ea = 35.8 ± 2.2 kcal/mol, reaction energy +31.7 ± 2.2 kcal/mol


C=NCO[CH:2]=[CH2:1].OC(O)[NH:4]C=[CH2:3] → C=NCO[CH2:2][CH2:1][CH2:3]/C=[N:4]\C(O)O (addition): broken N4–H5; formed C1–C3, C2–H5; Ea = 47.1 ± 0.8 kcal/mol, reaction energy -20.5 ± 0.8 kcal/mol


C[BH2-:2][NH+:1]1CC1 → C[BH:2][N:1]1CC1.[H:3][H:4] (loss of hydrogen): broken N1–H3, B2–H4; formed H3–H4; Ea = 44.3 ± 0.4 kcal/mol, reaction energy +6.4 ± 0.4 kcal/mol

C[BH2-:3][NH+:1]1C[CH2:2]1 → C[BH:3][NH:1]C[CH3:2] (rearrangement): broken N1–C2, B3–H4; formed C2–H4; Ea = 55.5 ± 0.4 kcal/mol, reaction energy -50.4 ± 0.3 kcal/mol

C[BH2-][NH+:2]1[CH2:1][CH2:3]1 → C[BH2-]/[NH+:2]=[CH:3]/[CH3:1] (rearrangement): broken C1–N2, C3–H4; formed C1–H4; Ea = 58.6 ± 2.1 kcal/mol, reaction energy -18.3 ± 0.3 kcal/mol

C1C[NH+]1[BH2-:2][CH3:1] → C1C[NH+]1[BH-:2]=[CH2:1].[H:3][H:4] (loss of hydrogen): broken C1–H3, B2–H4; formed H3–H4; Ea = 86.6 ± 0.4 kcal/mol, reaction energy +43.6 ± 0.3 kcal/mol

C[BH2-:2][NH+]1C[CH2:1]1 → C[BH:2][NH+]1C[CH-:1]1.[H:3][H:4] (loss of hydrogen): broken C1–H3, B2–H4; formed H3–H4; Ea = 86.7 ± 0.5 kcal/mol, reaction energy +60.1 ± 0.3 kcal/mol

C1[NH+]([BH2-:3][CH3:2])[CH2:1]1 → C1[NH+]([BH2:3])[CH-:1]1.[CH4:2] (loss of methane): broken C1–H4, C2–B3; formed H4–C2; Ea = 96.0 ± 0.4 kcal/mol, reaction energy +56.3 ± 0.3 kcal/mol


C=C[BH2:1].CCO[CH2:2]C → C=C[BH:1][CH:2](C)OCC.[H:3][H:4] (exchange): broken B1–H3, C2–H4; formed B1–C2, H3–H4; Ea = 26.9 ± 0.6 kcal/mol, reaction energy +5.2 ± 0.6 kcal/mol

C=C[BH2:1].CCOC[CH3:2] → C=C[BH:1][CH2:2]COCC.[H:3][H:4] (exchange): broken B1–H3, C2–H4; formed B1–C2, H3–H4; Ea = 29.1 ± 0.6 kcal/mol, reaction energy +3.3 ± 0.6 kcal/mol

B[CH:1]=[CH2:2].CC[O:3][CH2:4]C → B[CH:1]([CH2:2][O:3]CC)[CH2:4]C (two become one): broken O3–C4; formed C1–C4, C2–O3; Ea = 64.7 ± 0.6 kcal/mol, reaction energy -17.9 ± 0.6 kcal/mol


C=[C:1]=C(Cl)C(F)=[CH2:2] → C=[C:1]1C(Cl)=C(F)[CH2:2]1 (ring closure (ring of 4)): formed C1–C2; Ea = 34.9 ± 0.5 kcal/mol, reaction energy -6.4 ± 0.5 kcal/mol

FC(C(Cl)=C=[CH2:1])=[CH2:2] → F/C(=C(\Cl)C#[CH:1])[CH3:2] ([1,5] hydrogen shift): broken C1–H3; formed C2–H3; Ea = 51.4 ± 0.5 kcal/mol, reaction energy -1.2 ± 0.5 kcal/mol

C=C=C(Cl)[C:1](=[CH2:2])[F:3] → C=C=C(Cl)[C:1]#[CH:2].[FH:3] (loss of hydrogen fluoride): broken C1–F3, C2–H4; formed F3–H4; Ea = 79.9 ± 0.5 kcal/mol, reaction energy +29.1 ± 0.5 kcal/mol


CCC1=C=C[O:1][C:2]([SH:3])=CC1 → CCC(=C=C[OH:1])CC=[C:2]=[S:3] (rearrangement): broken O1–C2, S3–H4; formed O1–H4; Ea = 42.7 ± 0.7 kcal/mol, reaction energy -2.3 ± 0.7 kcal/mol

CCC1=C=COC([SH:1])=[CH:2]C1 → CCC1=C=COC(=[S:1])[CH2:2]C1 ([1,3] hydrogen shift): broken S1–H3; formed C2–H3; Ea = 47.8 ± 0.7 kcal/mol, reaction energy -10.8 ± 0.7 kcal/mol

CCC1=[C:1]=C[O:2][C:3]([SH:4])=CC1 → CC/C(CC=[C:3]=[S:4])=[CH:1]/C=[O:2] (rearrangement): broken O2–C3, S4–H5; formed C1–H5; Ea = 53.7 ± 0.7 kcal/mol, reaction energy -25.9 ± 0.7 kcal/mol

CCC1=[C:1]=COC(S)=C[CH2:2]1 → CCC1=[CH:2]C=C(S)OC=[CH:1]1 ([1,3] hydrogen shift): broken C2–H3; formed C1–H3; Ea = 81.4 ± 0.8 kcal/mol, reaction energy -32.3 ± 0.7 kcal/mol


CSC(C)[NH:1]C.FC(=S)C[CH:3]=[O:2] → CS[C@@H](C)[N:1](C)[C@@H:3](CC(F)=S)[OH:2] (addition): broken N1–H4; formed N1–C3, H4–O2; Ea = 23.8 ± 0.8 kcal/mol, reaction energy -15.6 ± 0.8 kcal/mol

CNC(SC)[CH3:1].O=CC[C:2](F)=[S:3] → CN[C@@H](SC)[CH2:1][C@:2](F)(CC=O)[SH:3] (addition): broken C1–H4; formed C1–C2, H4–S3; Ea = 64.8 ± 0.8 kcal/mol, reaction energy -17.4 ± 0.8 kcal/mol

CSC(C)[NH:1]C.O=CC[C:2](=S)[F:3] → CSC(C)[N:1](C)[C:2](=S)CC=O.[FH:3] (exchange): broken N1–H4, C2–F3; formed N1–C2, H4–F3; Ea = 65.3 ± 0.8 kcal/mol, reaction energy -20.5 ± 0.8 kcal/mol


CC[C@@H]1S[C@@H]1[SH:1].CN(N)C[CH:2]=[O:3] → CC[C@@H]1S[C@@H]1[S:1][C@H:2](CN(C)N)[OH:3] (addition): broken S1–H4; formed S1–C2, H4–O3; Ea = 33.8 ± 0.9 kcal/mol, reaction energy -14.8 ± 0.8 kcal/mol

CC[C@@H]1S[C@@H]1[SH:1].CN(N)C[CH:2]=[O:3] → CC[C@@H]1S[C@@H]1[S:1][O:3][CH2:2]CN(C)N (addition): broken S1–H4; formed S1–O3, H4–C2; Ea = 84.6 ± 0.9 kcal/mol, reaction energy +1.1 ± 0.8 kcal/mol


CNC[C:2](C)=[O:3].N=NC1(F)S[NH:1]1 → CNC[C@:2](C)([N:1]1S[C@]1(F)N=N)[OH:3] (addition): broken N1–H4; formed N1–C2, H4–O3; Ea = 39.1 ± 0.8 kcal/mol, reaction energy -8.7 ± 0.8 kcal/mol


CC1=C(F)[N:1](C)[CH2:2]1 → CC(/C(F)=[N:1]/C)=[CH2:2] (ring opening): broken N1–C2; Ea = 28.8 ± 0.5 kcal/mol, reaction energy -26.2 ± 0.5 kcal/mol